Computed reactions, easiest found (gas phase, no zero-point energy; reactants and products apart; ±2 kJ/mol)

# CC=C1OCO1.F[C@]1(Br)S[C@@H]1S

| product | reaction energy (kJ/mol) | barrier (kJ/mol) |
|---|---|---|
| CCC1(Br)OCO1.FC(=S)C=S | -60 | 77 |


# C[C@H]1NC[C@@](C)(N)O1

| product | reaction energy (kJ/mol) | barrier (kJ/mol) |
|---|---|---|
| CC(=N)CNC(C)O | +31 | 214 |
| C/C=N\CC(C)(N)O | +30 | 227 |
| C=C(N)CNC(C)O | +53 | 233 |
| C=CNCC(C)(N)O | +43 | 238 |
| CC1=CNC(C)O1.N | +82 | 313 |
| C=COC(C)(N)CN | +82 | 324 |